Calculated barriers (gas phase, no zero-point energy; relative to separate molecules; closed-shell steps only; ±3 kJ/mol)

CP(C)[C:1](C)=[C:2]=O.C[SH:3] → CP(C)[CH:1](C)[S:3]C.[O+]#[C-:2] (exchange): broken C1–C2, S3–H4; formed C1–S3, C1–H4; activation energy 197 kJ/mol

---

CC/[N:1]=[C:2](\C)C(OC)[OH:3] → CC[NH:1][C@:2]1(C)[C@H](OC)[O:3]1 (rearrangement): broken O3–H4; formed N1–H4, C2–O3; activation energy 136 kJ/mol

CC/N=C(\C)[CH:1]([OH:2])[O:3]C → CC/N=C(\C)[CH:1]=[O:2].C[OH:3] (loss of methanol): broken C1–O3, O2–H4; formed O3–H4; activation energy 225 kJ/mol

CC/[N:1]=C(\C)[CH:2](O)OC → CC[NH:1]/C(C)=[C:2](\O)OC ([1,3] hydrogen shift): broken C2–H3; formed N1–H3; activation energy 298 kJ/mol

COC(O)/C(=N/[CH2:2][CH3:1])[CH3:3] → COC(O)C(N=[CH2:2])=[CH2:3].[CH4:1] (loss of methane): broken C1–C2, C3–H4; formed C1–H4; activation energy 340 kJ/mol

---

C(=[O:3])[OH:4].C[C:1](c1ccncc1)=[C:2]=O → C[CH:1](c1ccncc1)[C:2](=O)[O:3]C=[O:4] (addition): broken O4–H5; formed C1–H5, C2–O3; activation energy 76 kJ/mol

C(=[O:3])[OH:4].CC(=C=O)c1ccn[cH:1][cH:2]1 → CC(=C=O)C1=CC=N[CH:1]([O:3]C=[O:4])[CH2:2]1 (addition): broken O4–H5; formed C1–O3, C2–H5; activation energy 203 kJ/mol

CC(c1ccnc[cH:2]1)=[C:1]=O.O=[CH:3]O → C/C(=C1\C=CN=C[CH2:2]1)[C:1](=O)[C:3](=O)O (addition): broken C3–H4; formed C1–C3, C2–H4; activation energy 235 kJ/mol

---

C[C:1](=C=[O:2])[B:3](O)O → C[C:1]#C[O:2][B:3](O)O ([1,3] shift of a group): broken C1–B3; formed O2–B3; activation energy 228 kJ/mol

CC(=[C:1]=O)[B:2](O)[OH:3] → C/C([C:1](=O)[OH:3])=[B:2]\O ([1,3] shift of a group): broken B2–O3; formed C1–O3; activation energy 228 kJ/mol

C[C:1](=C=O)[B:2](O)[OH:3] → C[CH:1]=C=O.O[B:2]=[O:3] (fragmentation): broken C1–B2, O3–H4; formed C1–H4; activation energy 232 kJ/mol

O=[C:3]=[C:1](B(O)O)[CH3:2] → O=[C:3]1[CH:1](B(O)O)[CH2:2]1 (rearrangement): broken C2–H4; formed C1–H4, C2–C3; activation energy 327 kJ/mol

O=[C:2]=C(B(O)O)[CH3:1] → O=[CH:2]C(B(O)O)=[CH2:1] ([1,3] hydrogen shift): broken C1–H3; formed C2–H3; activation energy 331 kJ/mol

OB(O)C([CH3:1])=[C:2]=[O:3] → OB(O)C1=[C:2]([OH:3])[CH2:1]1 (rearrangement): broken C1–H4; formed C1–C2, O3–H4; activation energy 414 kJ/mol

---

COCC(C)=[C:1]=[O:2].[NH3:3] → COC/C(C)=[C:1](/[OH:2])[NH2:3] (addition): broken N3–H4; formed C1–N3, O2–H4; activation energy 102 kJ/mol

COC[C:1](C)=[C:2]=O.[NH3:3] → COC[CH:1](C)[C:2](=O)[NH2:3] (addition): broken N3–H4; formed C1–H4, C2–N3; activation energy 172 kJ/mol

COC[C:1](C)=C=[O:2].[NH3:3] → COC[C:1](C)([C][OH:2])[NH2:3] (addition): broken N3–H4; formed C1–N3, O2–H4; activation energy 217 kJ/mol

---

O=[C:1]=C(CC[NH2:3])c1ccc(Cl)c[cH:2]1 → O=[C:1]1/C(=C2/C=CC(Cl)=C[CH2:2]2)CC[NH:3]1 (rearrangement): broken N3–H4; formed C1–N3, C2–H4; activation energy 250 kJ/mol

O=[C:1]=C(CC[NH2:3])c1ccc(Cl)c[cH:2]1 → O=[C:1]1/C(=C2\C=CC(Cl)=C[CH2:2]2)CC[NH:3]1 (rearrangement): broken N3–H4; formed C1–N3, C2–H4; activation energy 277 kJ/mol

---

C=C[C@@:1](CC)([NH2:2])[O:3][C@H](C)CC → C=C[C:1](CC)=[NH:2].CCC(C)[OH:3] (fragmentation): broken C1–O3, N2–H4; formed O3–H4; activation energy 209 kJ/mol

---

CC(=C=O)c1c[cH:1][cH:2]o1.COC(C=[CH2:4])=[CH2:3] → COC1=C[CH2:4][C@H:1]2C=C(C(C)=C=O)O[C@H:2]2[CH2:3]1 ([4+2] cycloaddition): formed C1–C4, C2–C3; activation energy 124 kJ/mol

CC(=C=O)c1c[cH:1][cH:2]o1.COC(C=[CH2:4])=[CH2:3] → COC1=C[CH2:4][C@H:2]2OC(C(C)=C=O)=C[C@H:1]2[CH2:3]1 ([4+2] cycloaddition): formed C1–C3, C2–C4; activation energy 126 kJ/mol

---

C[C@H](C=O)C[C@@:2](ON)([CH2:1]C)[F:3] → CC(C=O)C/[C:2](ON)=[CH:1]/C.[FH:3] (loss of hydrogen fluoride): broken C1–H4, C2–F3; formed F3–H4; activation energy 199 kJ/mol

CC[C@@](F)(C[C@H:1](C)C=[O:2])ON → CCC(F)(C/[C:1](C)=C/[OH:2])ON ([1,3] hydrogen shift): broken C1–H3; formed O2–H3; activation energy 299 kJ/mol

CC[C@@](F)(C[C@H:1]([CH3:2])[CH:3]=O)ON → CCC(F)(C[CH:1]=[CH2:2])ON.O=[CH2:3] (loss of formaldehyde): broken C1–C3, C2–H4; formed C3–H4; activation energy 330 kJ/mol

---

CC([CH:2](F)[C:1](C)=O)=[O:3] → C/C(=[CH:2]\F)[O:3][C:1](C)=O ([1,3] shift of a group): broken C1–C2; formed C1–O3; activation energy 210 kJ/mol

CC([CH:3](F)[C:2](=O)[CH3:1])=[O:4] → C/C(=[CH:3]\F)[OH:4].O=[C:2]=[CH2:1] (loss of ketene): broken C1–H5, C2–C3; formed O4–H5; activation energy 236 kJ/mol

C[C:3](C(F)C([CH3:1])=[O:2])=[O:4] → C[C@@:3]1([OH:4])[C@H](F)C(=[CH2:1])[O:2]1 (rearrangement): broken C1–H5; formed O2–C3, O4–H5; activation energy 241 kJ/mol

CC(=O)[CH:2](F)C(C)=[O:1] → CC(=O)/[C:2](F)=C(/C)[OH:1] ([1,3] hydrogen shift): broken C2–H3; formed O1–H3; activation energy 261 kJ/mol

CC(=O)C(F)C([CH3:1])=[O:2] → CC(=O)C(F)C(=[CH2:1])[OH:2] ([1,3] hydrogen shift): broken C1–H3; formed O2–H3; activation energy 297 kJ/mol

---

BrC(C1=C([SH:2])NC1)=[CH2:1] → Br/C(=C1\CNC1=[S:2])[CH3:1] ([1,5] hydrogen shift): broken S2–H3; formed C1–H3; activation energy 78 kJ/mol

C=[C:1](C1=C([SH:3])NC1)[Br:2] → C=[C:1]=C1CNC1=[S:3].[BrH:2] (loss of hydrogen bromide): broken C1–Br2, S3–H4; formed Br2–H4; activation energy 115 kJ/mol

C=C(Br)C1=C(S)[NH:1][CH2:2]1 → C=C(Br)C(C(S)=[NH:1])=[CH2:2] (ring opening): broken N1–C2; activation energy 122 kJ/mol

C=C(Br)C1=C([SH:1])[NH:2]C1 → C=C(Br)C1=C([S-:1])[NH2+:2]C1 ([1,3] hydrogen shift): broken S1–H3; formed N2–H3; activation energy 173 kJ/mol

---

CCC(CCS)=C([NH2:1])[NH2:2] → CC/C(CCS)=C(/[NH-:1])[NH3+:2] ([1,3] hydrogen shift): broken N1–H3; formed N2–H3; activation energy 225 kJ/mol

CC[C:1](CCS)=C(N)[NH2:2] → CC[CH:1](CCS)C(N)=[NH:2] ([1,3] hydrogen shift): broken N2–H3; formed C1–H3; activation energy 242 kJ/mol

C[CH2:1]C(CCS)=C(N)[NH2:2] → C/[CH:1]=C(/CCS)C(N)=[NH:2].[H:3][H:4] (loss of hydrogen): broken C1–H3, N2–H4; formed H3–H4; activation energy 271 kJ/mol